Calculated reactions, lowest barriers found (gas phase, electronic energies; reactants and products apart; closed-shell steps only; machine-learned potential)

product, barrier, reaction energy (kJ/mol)

C=C1NC1OC.OCC1CC=N1
CO[C@H]1N[C@H]1C[C@H]1CC(CO)=N1	140 ± 4	-171 ± 4  (addition)
CO[C@H]1N=C1CN1CC[C@H]1CO	152 ± 4	-101 ± 4  (addition)
C=C1[C@H](OC)N1[C@@H]1C[C@H](CO)N1	166 ± 4	-76 ± 4  (addition)

---

CCN/C=C(/N)NC
CCN/C=C(/[NH3+])[N-]C	241 ± 2	198 ± 2  ([1,3] hydrogen shift)
C/N=C(\N)C=N.CC	246 ± 9	-5 ± 2  (loss of ethane)

---

C=C=C=C1CNC(=C)C1(C)O
C=C=C=CCNC(=C)C(C)=O	341 ± 3	7 ± 3
C=C=[C-]/C(CN=C=C)=C(\C)[OH2+]	412 ± 3	376 ± 3

---

C/C=C\C1=CCOC1
C=C/C=C1\CCOC1	157 ± 2	-3 ± 1  ([1,5] hydrogen shift)
C=C(/C=C\C)CC=O	279 ± 8	-4 ± 1

---

NC1=C(NO)N(S)C1F
NC(=C\F)/C(=N/S)NO	72 ± 3	-83 ± 3  (ring opening)
N=C1C(=N)N(S)C1F.O	110 ± 9	-169 ± 3  (loss of water)
F.N=C([C]NO)/C=N/S	198 ± 3	69 ± 3  (loss of hydrogen fluoride)
N[C@H]1[C@H](F)N(S)[C@@]12NO2	261 ± 3	-20 ± 3
F.NC1=CN(S)/C1=N\O	280 ± 3	23 ± 3  (loss of hydrogen fluoride)

---

CS[C@@]1(CCN)C[C@H](F)C1
C=C(CCN)SC.C=CF	271 ± 9	92 ± 3  (retro-[2+2] cycloaddition)
CSC1(CCN)C=CC1.F	274 ± 3	84 ± 3  (loss of hydrogen fluoride)
C=C[C@@]1(SC)C[C@@H](F)C1.N	291 ± 3	57 ± 3  (loss of ammonia)

---

CC1CC=C(S)OC1
CC(CO)CC=C=S	173 ± 2	74 ± 2
CC1CCC(=S)OC1	203 ± 2	-28 ± 2  ([1,3] hydrogen shift)
C=CC.C=CC(=O)S	210 ± 2	88 ± 2  (retro-[4+2] cycloaddition)
C=C(C)CCC(=O)S	272 ± 2	-22 ± 2

---

C[C@]1(N)C[C@@H](N)OCO1
CC(=N)CC(N)OCO	212 ± 3	45 ± 3
C/C(N)=C\C(N)OCO	296 ± 3	64 ± 3
CC1(N)C=COCO1.N	315 ± 3	81 ± 3  (loss of ammonia)
CC(C)(N)OCOC=N	455 ± 3	62 ± 3